Calculated start, saddle point and product (electronic energies, gas phase; ±0.6 kcal/mol)

NC(O)(CCl)OC(O)O → NC(=O)CCl.O.O=CO

17
reactant, positions in Å
N -0.4 -1.4 -0.7
C -0.2 0.1 -0.6
O 1.0 0.4 -1.2
C -1.4 0.8 -1.3
Cl -1.2 2.6 -1.2
O -0.4 0.5 0.8
C 0.6 -0.0 1.7
O 0.5 -1.4 1.9
O 1.9 0.3 1.4
H -1.3 -1.6 -0.4
H -0.2 -1.6 -1.6
H 1.7 0.2 -0.5
H -2.3 0.5 -0.9
H -1.3 0.5 -2.4
H 0.3 0.4 2.7
H 0.4 -1.8 1.0
H 1.9 1.3 1.4

17
transition state, 26.1 kcal/mol above the reactant
N -0.6 -1.5 -0.7
C -0.2 -0.1 -0.6
O 1.0 0.2 -1.0
C -1.3 0.8 -1.3
Cl -1.0 2.5 -1.2
O -0.5 0.3 0.9
C 0.4 -0.1 1.7
O 0.8 -1.4 1.6
O 1.9 0.7 1.2
H -1.5 -1.7 -0.6
H -0.2 -1.9 -1.5
H 1.7 0.5 0.2
H -2.3 0.6 -0.9
H -1.3 0.5 -2.4
H 0.4 0.3 2.7
H 0.4 -1.7 0.8
H 1.8 1.7 1.3

17
product, -14.4 kcal/mol relative to the reactant
N -0.3 -1.6 -1.2
C 0.2 -0.3 -1.3
O 1.4 -0.1 -1.4
C -0.9 0.8 -1.4
Cl -0.2 2.4 -1.5
O -1.3 0.1 1.7
C -0.3 -0.4 2.3
O 0.3 -1.4 1.8
O 1.7 1.4 1.2
H -1.3 -1.7 -1.4
H 0.3 -2.3 -1.4
H 2.0 1.0 0.4
H -1.5 0.7 -0.4
H -1.6 0.6 -2.2
H 0.1 -0.0 3.2
H -0.1 -1.7 0.9
H 1.2 2.2 0.9

Bond lengths, start to saddle to product (Å; atoms in order): C2-O6 1.41, 1.61, 3.42; O3-H12 0.97, 1.41, 2.15; C7-O9 1.41, 1.83, 2.92; O9-H12 1.94, 1.06, 0.96